Calculated reactions (electronic energies, gas phase; from a machine-learned potential, ±0.7 kcal/mol)

C[C@H](CN)[C@H](C)C1=C(N)CO1
→ C=C(N)C(=O)[C@@H](C)[C@H](C)CN: barrier 28 kcal/mol  (ring opening)
→ C[C@@H]([C@H](C)CN)[C@]12N[C@H]1CO2: barrier 70 kcal/mol
→ C=O.C[C@H](C#CN)[C@H](C)CN: barrier 72 kcal/mol  (retro-[2+2] cycloaddition)
→ C.CC(/C=C1/OCC1=N)CN: barrier 77 kcal/mol  (loss of methane)

---

C=N/C=C/C(N)(O)S
→ C=N/C=C/C([NH3+])(O)[S-]: barrier 35 kcal/mol  ([1,3] hydrogen shift)
→ C=N/C=C/C(N)=S.O: barrier 37 kcal/mol  (loss of water)
→ C=N/C=C/C(=N)S.O: barrier 53 kcal/mol  (loss of water)
→ C=CN=C.NC(=O)S: barrier 78 kcal/mol